Calculated reactions (electronic energies, gas phase; machine-learned potential)

C(C[SH:2])=[OH+:1] → C(C[SH2+:2])=[O:1] ([1,4] hydrogen shift): broken O1–H3; formed S2–H3; activation energy 22 ± 1 kJ/mol

[OH+]=[CH:1]C[SH:2] → O[CH:1]1C[SH+:2]1 (ring closure (ring of 3)): formed C1–S2; activation energy 43 ± 1 kJ/mol

CC(=O)[CH2:4][CH:3](CC(N)=O)[O:2]C(C)=[O:1] → CC(=O)/[CH:4]=[CH:3]/CC(N)=O.CC([OH:1])=[O:2] (loss of acetic acid): broken O2–C3, C4–H5; formed O1–H5; activation energy 191 ± 4 kJ/mol

CC(=O)CC(CC([NH2:1])=[O:2])OC(C)=O → CC(=O)CC(CC(=[NH:1])[OH:2])OC(C)=O ([1,3] hydrogen shift): broken N1–H3; formed O2–H3; activation energy 202 ± 4 kJ/mol

CC(=O)C[CH:2]([O:1]C(C)=O)[CH2:3]C(N)=O → CC(=O)C/[CH:2]=[CH:3]/C(N)=O.CC(=O)[OH:1] (loss of acetic acid): broken O1–C2, C3–H4; formed O1–H4; activation energy 275 ± 4 kJ/mol

CC(=O)CC(CC(N)=O)[O:3][C:2](=O)[CH3:1] → CC(=O)CC(CC(N)=O)[OH:3].O=[C:2]=[CH2:1] (loss of ketene): broken C1–H4, C2–O3; formed O3–H4; activation energy 320 ± 4 kJ/mol

CC(=O)CC(OC(C)=O)[CH2:1][C:2](=O)[NH2:3] → CC(=O)CC(OC(C)=O)[CH3:1].O=[C:2]=[NH:3] (loss of isocyanic acid): broken C1–C2, N3–H4; formed C1–H4; activation energy 370 ± 4 kJ/mol

CC(=O)OC(CC(=O)[NH2:4])[CH2:1][C:2](C)=[O:3] → CC(=O)OC1CC(=O)[NH:4][CH2:1]1.C[C:2][OH:3] (fragmentation): broken C1–C2, N4–H5; formed C1–N4, O3–H5; activation energy 514 ± 9 kJ/mol